Loss of methylamine: 11 computed examples (gas phase, electronic energies; products apart; closed-shell steps only; ±3 kJ/mol)

(barrier, reaction energy; kJ/mol)
- C=C(CC)C(O)CN → C=C(C=O)CC.CN: 397, +56
- CNC(C)(O)N=C=N → C/C(O)=N\C#N.CN: 138, +12
- CC[C@](C)(NC)[C@@H](C)N → C=C(CC)C(C)N.CN: 289, +74
- C=C(C)P(C)C(=N)NC → C=C(C)P(C)C#N.CN: 257, +46
- CCC1=C[C@H](CN)[C@H]1ONC → CCC1=CC(CN)C1=O.CN: 285, -139
- CN[C@H]1CNC[C@H]1C(S)S → CN.SC(S)C1C=CNC1: 292, +58
- C=C(C)NC(C)CN → C=C(C)/N=C/C.CN: 435, +92
- CNSCOCBr → CN.S=COCBr: 240, +19
- C[C@H]1N[C@]1(C#N)CN → CC1N=C1C#N.CN: 500, +164
- CCOC=C=C(O)CN → CCOC=C=C=O.CN: 413, +40
- CN[C@H]1CNC[C@H]1C(S)S → CN.S[C@@H]1S[C@H]2CNC[C@@H]12: 286, +53